Computed reactions, easiest found (electronic energies, gas phase; relative to separate molecules; ±3 kJ/mol)

From COC/C(=C\OS)CC1CN1

| product | reaction energy (kJ/mol) | barrier (kJ/mol) | kind |
|---|---|---|---|
| [CH2-]/[NH+]=C/C/C(=C/OS)COC | 91 | 198 | ring opening |
| COC[C@@H](C[C@H]1CN1)[C@H]1OS1 | -7 | 218 |  |
| C/N=C/C/C(=C/OS)COC | -50 | 279 |  |
| COC/C(=C\OS)C[C-]1C[NH2+]1 | 205 | 280 | [1,2] hydrogen shift |

From C=CNSNC.SC(Cl)C#CBr

| product | reaction energy (kJ/mol) | barrier (kJ/mol) | kind |
|---|---|---|---|
| CNS/N=C/C/C(=C/Br)C(S)Cl | -200 | 99 | addition |

From C=CC(S)CO.CNC(C)PN

| product | reaction energy (kJ/mol) | barrier (kJ/mol) | kind |
|---|---|---|---|
| CN[C@@H](C)P(N)[C@H](C)[C@H](S)CO | -115 | 170 | addition |
| CN[C@@](C)(PN)[C@@H](C)[C@@H](S)CO | -76 | 348 | addition |
| CN[C@@](C)(CC[C@H](S)CO)PN | -93 | 357 | addition |

From NC1=NCNC1=O

| product | reaction energy (kJ/mol) | barrier (kJ/mol) | kind |
|---|---|---|---|
| N=C1[N-]C[NH+]=C1O | 156 | 157 | [1,4] hydrogen shift |
| NC1=NCN=C1O | 47 | 237 | [1,3] hydrogen shift |
| N=C1NCNC1=O | 36 | 256 | [1,3] hydrogen shift |
| Nc1[nH]c[nH+]c1[O-] | 103 | 269 | [1,2] hydrogen shift |
| NC1=C([O-])[NH2+]C=N1 | 236 | 339 | [1,2] hydrogen shift |
| NC1=[NH+]CN=C1[O-] | 96 | 381 | hydrogen shift |
| N/C=N/CN=C=O | 76 | 391 |  |
| Nc1nc[nH]c1O | 64 | 445 | [1,5] hydrogen shift |